Isomers by computed energy, kcal/mol (electronic energies, gas phase; best shapes found; ±0.6 kcal/mol)

isomer,energy
C=C/C=C1/COC=N1,0.0
C=C1C=C(C)N1C=O,13.8
CC=C=C1COC=N1,17.1
C/C=C1/C/C1=N\C=O,36.4
C/C=C1\C\C1=N/C=O,36.5
CC=C=C1CO[C]N1,43.7
CC=C=C1CN1C=O,45.6

isomer,energy
C/C=C1/CCSN1C,0.0
C=N/C(=C\C)CCS,2.2
C=C/C(=C/C)N(C)S,17.3